Addition, calculated (electronic energies, gas phase; relative to separate molecules; from a machine-learned potential)

reaction energy, barrier in kJ/mol
C=CC=C.O=C(O)CCl>>C/C=C\COC(=O)CCl  -51 ± 3  187 ± 3
BO.CS(=O)(=O)CC(=O)O>>BOC(O)(O)CS(C)(=O)=O  -6 ± 3  182 ± 3
NCC(=O)O.c1cc[nH]c1>>NCC(=O)OC1CC=CN1  22 ± 3  141 ± 3
CCO.O=C(O)Cc1ccco1>>CCOC(O)(O)Cc1ccco1  -13 ± 2  159 ± 2
C#N.O=CCC(=O)O>>N=COC(=O)CC=O  -7 ± 2  98 ± 2
CC=C=C(C)Cl.O=C1SN2NC12>>CC#C[C@](C)(Cl)[C@@]1(O)SN2N[C@@H]21  -40 ± 4  176 ± 4
C=CO.O=C(O)Cc1ccc(Cl)cc1>>O=C(Cc1ccc(Cl)cc1)OCCO  -50 ± 4  184 ± 4
Br.COCCC(=O)O>>COCCC(O)(O)Br  -1 ± 3  82 ± 2
BO.COCC(=O)O>>COCC(=O)O[BH2-][OH2+]  -40 ± 2  82 ± 2
O=C(O)CCC(=O)O.c1cc[nH]c1>>O=C(O)CCC(O)(O)n1cccc1  4 ± 4  229 ± 4